Isomers by computed energy, kcal/mol (gas phase, no zero-point energy; best shapes found; from a machine-learned potential)

| isomer | energy |
|---|---|
| CC/C=C(\C=N)NC | 0.0 |
| C/C=C/C(CN)=N/C | 5.9 ± 0.6 |
| CCC1/C(=C/N)N1C | 27.6 ± 0.6 |
| CC/C=C(\C=[NH2+])[N-]C | 34.4 ± 2.1 |